Isomers by computed energy, kJ/mol (electronic energies, gas phase; best shapes found; ±2 kJ/mol)

CCC=C=N[SiH2]S < CCC#CN[SiH2]S < CCC=C=[NH+][SiH2][S-] < CCC#C[NH2+][SiH2][S-]
0, 52, 78, 131

CN(BO)C1(O)CO1 < C[N+]1(C(=O)CO)[BH2-]O1 < C[N+]1(C2(O)CO2)[BH2-]O1
0, 236, 335